Calculated reactions, lowest barriers found (electronic energies, gas phase; products apart; from a machine-learned potential, ±2 kJ/mol)

C#C[C@@H](Cl)[C@H](Br)C=C
  ClC=C=CC/C=C/Br   barrier 151 kJ/mol, ΔE = 0 kJ/mol
  C#C/C=C(/Br)C=C.Cl   barrier 253 kJ/mol, ΔE = 37 kJ/mol
  C=C=CBr.C=C=CCl   barrier 300 kJ/mol, ΔE = 158 kJ/mol
  C=C1C=C[C@@H](Br)[C@@H]1Cl   barrier 312 kJ/mol, ΔE = -162 kJ/mol

CC1=C(OP)C(C)N1
  C/C=C(\OP)C(C)=N   barrier 128 kJ/mol, ΔE = -88 kJ/mol